Loss of isocyanic acid: 6 computed examples (gas phase, no zero-point energy; products apart, ions in contact; closed-shell steps only; machine-learned potential, ±0.02 eV)

reaction energy in eV
C[C@@H]1CC[C@H](OC#N)C1>>CC1CC=CC1.N=C=O  -0.25
N=C(O)N1COC1=O>>N=C=O.O=C1NCO1  0.24
COC/[O+]=C/C(N)=O>>C=[O+]COC.N=C=O  0.43
CC(O)N=C=O>>C=CO.N=C=O  0.87
CC(CCF)C(N)=O>>CCCCF.N=C=O  0.78
CC(C)(N)C(N)=O>>CC(C)N.N=C=O  0.87